Lowest calculated barriers found (gas phase, no zero-point energy; relative to the pair in contact; products in contact; from a machine-learned potential)

COCOCC(C)(C)C.[Cl-]

| product | barrier (kcal/mol) | reaction energy (kcal/mol) | kind |
|---|---|---|---|
| CC(C)(C)COC[O-].CCl | 43 ± 1 | 36 ± 1 | substitution at carbon |
| CC(C)(C)CCl.COC[O-] | 83 ± 1 | 34 ± 1 | substitution at carbon |
| CCl.COCOC[C-](C)C | 114 ± 2 | 90 ± 1 | substitution at carbon |

COCOCS(C)=O.C[O-]

| product | barrier (kcal/mol) | reaction energy (kcal/mol) | kind |
|---|---|---|---|
| C=S([O-])COCOC.CO | 5 ± 1 | -1 ± 1 | hydrogen transfer between molecules |
| CO.COCO/C=S(\C)[O-] | 9 ± 1 | 7 ± 1 | hydrogen transfer between molecules |
| COCOCOC.CS[O-] | 25 ± 1 | -14 ± 1 | substitution at carbon |
| COCOC.CS(=O)C[O-] | 29 ± 1 | -11 ± 1 | substitution at carbon |
| CO.COCO/C=S(/C)[O-] | 55 ± 1 | 3 ± 1 | hydrogen shift, carried by another molecule |

COCOCCCl.C[O-]

| product | barrier (kcal/mol) | reaction energy (kcal/mol) | kind |
|---|---|---|---|
| COCCOCOC.[Cl-] | 6 ± 1 | -40 ± 1 | substitution at carbon |
| CO.COCOC[CH-]Cl | 9 ± 1 | 8 ± 1 | hydrogen transfer between molecules |
| C=COCOC.CO.[Cl-] | 16 ± 1 | -42 ± 1 | loss of chloride |
| C=C.CO.COC=O.[Cl-] | 35 ± 1 | -49 ± 1 |  |
| CO.O=COCCCl.[CH3-] | 55 ± 2 | 16 ± 1 | loss of methanol |

COCOCCF.C[O-]

| product | barrier (kcal/mol) | reaction energy (kcal/mol) | kind |
|---|---|---|---|
| COCCOCOC.[F-] | 14 ± 1 | -21 ± 1 | substitution at carbon |
| COCOC.[O-]CCF | 29 ± 1 | -9 ± 1 | substitution at carbon |

COCOCC=O.[OH-]

| product | barrier (kcal/mol) | reaction energy (kcal/mol) | kind |
|---|---|---|---|
| COCO/C=C/[O-].O | 3 ± 1 | -16 ± 1 | hydrogen transfer between molecules |
| COCOC[C-]=O.O | 14 ± 1 | 11 ± 1 | hydrogen transfer between molecules |

COCOCC(C)=O.[F-]

| product | barrier (kcal/mol) | reaction energy (kcal/mol) | kind |
|---|---|---|---|
| COCO/C=C(/C)[O-].F | 4 ± 1 | 0 ± 1 | hydrogen transfer between molecules |
| C=C([O-])COCOC.F | 5 ± 1 | 1 ± 1 | hydrogen transfer between molecules |
| COCOCC(C)([O-])F | 7 ± 1 | 1 ± 1 | addition |
| COCOCF.C[C-]=O | 64 ± 1 | 46 ± 1 | substitution at carbon |

CC#CCOCOC.O=[N+]=O

| product | barrier (kcal/mol) | reaction energy (kcal/mol) | kind |
|---|---|---|---|
| C=[O+]CC#CC.CO[N+](=O)[O-] | 5 ± 1 | 2 ± 1 | substitution at oxygen |

C=CCCOCOC.O=[N+]=O

| product | barrier (kcal/mol) | reaction energy (kcal/mol) | kind |
|---|---|---|---|
| COCO[N+](=O)[O-].[CH2+]/C=C/C | 28 ± 1 | -3 ± 1 |  |

C=CCOCOC.[Cl-]

| product | barrier (kcal/mol) | reaction energy (kcal/mol) | kind |
|---|---|---|---|
| C=CCOC[O-].CCl | 33 ± 1 | 27 ± 1 | substitution at carbon |
| C=CCCl.COC[O-] | 41 ± 1 | 30 ± 1 |  |
| C=CC[O-].COCCl | 44 ± 1 | 36 ± 1 | substitution at carbon |

COCOCF.[Br-]

| product | barrier (kcal/mol) | reaction energy (kcal/mol) | kind |
|---|---|---|---|
| COCBr.[O-]CF | 38 ± 1 | 32 ± 1 | substitution at carbon |
| CBr.[O-]COCF | 40 ± 1 | 36 ± 1 | substitution at carbon |
| COC[O-].FCBr | 55 ± 1 | 49 ± 1 | substitution at carbon |
| C[O-].FCOCBr | 86 ± 1 | 58 ± 1 | substitution at carbon |

COCOCSC.O=N[O-]

| product | barrier (kcal/mol) | reaction energy (kcal/mol) | kind |
|---|---|---|---|
| COCOC[S-].CON=O | 36 ± 1 | 20 ± 1 | substitution at carbon |
| COCOCSCN=O.[OH-] | 58 ± 1 | 29 ± 1 |  |
| COCOCON=O.C[S-] | 65 ± 1 | 29 ± 1 | substitution at carbon |
| COCON=O.CSC[O-] | 65 ± 1 | 28 ± 1 | substitution at carbon |
| CSCOCON=O.C[O-] | 83 ± 1 | 44 ± 1 | substitution at carbon |

COCOCC(=O)OC.O=[N+]=O

| product | barrier (kcal/mol) | reaction energy (kcal/mol) | kind |
|---|---|---|---|
| COC[O+]([O-])CC(=O)OC.N#[O+] | 41 ± 1 | 35 ± 1 | substitution at oxygen |
| COCO/C=C(/OC)O[N+](=O)O | 64 ± 1 | 52 ± 1 | addition |